Calculated reactions, lowest barriers found (gas phase, no zero-point energy; reactants and products apart)

From CC1(C=N)CC1=S

| product | barrier (kcal/mol) | reaction energy (kcal/mol) | kind |
|---|---|---|---|
| C=C1SC1(C)C=N | 28.9 ± 2.1 | -12.0 ± 0.5 | [1,3] shift of a group |
| C/C(C=C=S)=C/N | 30.9 ± 0.5 | -15.2 ± 0.5 |  |

From CCBNC(C)(C)S

| product | barrier (kcal/mol) | reaction energy (kcal/mol) | kind |
|---|---|---|---|
| CC[BH-](S)[NH+]=C(C)C | 28.6 ± 0.6 | 3.2 ± 0.6 | [1,3] shift of a group |
| CC(C)=S.CCBN | 48.7 ± 0.6 | 13.5 ± 0.6 |  |
| C=C(C)NBCC.S | 55.0 ± 0.6 | 17.4 ± 0.6 | loss of hydrogen sulfide |
| B=NC(C)(C)S.CC | 77.6 ± 0.6 | 29.1 ± 0.6 | loss of ethane |
| C=C(C)S.CCBN | 88.3 ± 0.6 | 17.9 ± 0.6 |  |

From CCNNC.COC(=O)CS

| product | barrier (kcal/mol) | reaction energy (kcal/mol) | kind |
|---|---|---|---|
| CCN(NC)C(O)(CS)OC | 35.5 ± 0.8 | 3.6 ± 0.8 | addition |
| CCNN(C)C(=O)OC.CS | 60.4 ± 0.8 | -11.7 ± 0.8 |  |
| CNNCCC(O)(CS)OC | 85.2 ± 0.8 | -2.5 ± 0.8 | addition |

From CCC(N)(O)CNC

| product | barrier (kcal/mol) | reaction energy (kcal/mol) | kind |
|---|---|---|---|
| CCC(=O)CNC.N | 37.9 ± 0.6 | 9.4 ± 0.6 | loss of ammonia |
| C/C=C(/N)CNC.O | 50.9 ± 0.6 | 17.5 ± 0.6 | loss of water |
| CCC(=N)CNC.O | 57.1 ± 0.6 | 14.5 ± 0.6 | loss of water |
| CCC(N)=O.CNC | 78.9 ± 0.6 | 1.8 ± 0.6 | loss of dimethylamine |
| CC.CNCC(=N)O | 97.4 ± 0.6 | 10.4 ± 0.6 | loss of ethane |

From B/C=C1/[C@@H](N)[C@H]1NN

| product | barrier (kcal/mol) | reaction energy (kcal/mol) | kind |
|---|---|---|---|
| [BH2-]=CC(/C=[NH+]/N)=C\N | 4.5 ± 0.6 | -19.7 ± 0.6 | ring opening |

From C[SiH2]N[C@@]1(O)[C@H](Br)[C@@H]1Cl

| product | barrier (kcal/mol) | reaction energy (kcal/mol) | kind |
|---|---|---|---|
| Br.C[SiH2]NC(=O)/C=C\Cl | 19.8 ± 0.6 | -21.2 ± 0.7 | loss of hydrogen bromide |

From NC1C2=CCP1NN2

| product | barrier (kcal/mol) | reaction energy (kcal/mol) | kind |
|---|---|---|---|
| C=CC(=N)C(N)P=N | 12.1 ± 0.6 | -44.5 ± 0.6 |  |
| NC1[C-]2C3CP1N[NH+]23 | 26.2 ± 0.7 | -0.9 ± 0.6 | ring closure (ring of 3) |

From C=CCCCC(Br)Oc1ccccc1

| product | barrier (kcal/mol) | reaction energy (kcal/mol) | kind |
|---|---|---|---|
| Br.C=CCC/C=C/Oc1ccccc1 | 40.1 ± 1.0 | 22.5 ± 1.0 | loss of hydrogen bromide |
| C=CC.C=CC(Br)Oc1ccccc1 | 59.6 ± 1.0 | 28.1 ± 1.0 | loss of propene |